Computed barriers for different R in [R]CO with formonitrile oxide (addition) (gas phase, electronic energies; relative to separate molecules; lowest routes found; ±0.5 kcal/mol)

R = dimethylamino: C#[N+][O-].CN(C)CO → CN(C)C(O)/C=N\O

barrier, kcal/mol
C#[N+][O-].CN(C)CO → CN(C)C(O)/C=N\O: 48.1
C#[N+][O-].OC[SiH3] → O/N=C\C(O)[SiH3]: 43.3
C#[N+][O-].OCO → O/N=C\C(O)O: 53.6
C#[N+][O-].CC(=O)CCO → CC(=O)CC(O)/C=N\O: 54.3
C#[N+][O-].CO → OC/C=N\O: 50.3